Loss of chloride, calculated barrier (electronic energies, gas phase; relative to separate molecules; closed-shell steps only)

barrier in kcal/mol
COCCCl>>C[O+]1CC1.[Cl-]  76.3 ± 0.4
C=CN(C)C.CC(=O)CCCl>>C=CC(C)=O.C=C[NH+](C)C.[Cl-]  54.1 ± 0.8
C[C@]1(O)[C@@H](Cl)[C@H]1O>>C/C(O)=C/C=[OH+].[Cl-]  27.8 ± 0.6
C[C@H]1[C@H](Cl)C(C)(C)[C@@]1(N)O>>C/C=C/C(C)(C)C(=[NH2+])O.[Cl-]  49.9 ± 0.7
NCCl.NO>>C=N.[Cl-].[NH3+]O  17.4 ± 0.4
C=CN(C)C.OCCl>>C=O.C=[N+](C)CC.[Cl-]  82.5 ± 0.6
C=C(S)[C@](C)(Cl)[C@@H](N)CBr>>C=C(S)[C@@]1(C)[NH2+][C@H]1CBr.[Cl-]  42.0 ± 0.7
CCOC/C(N)=C(\Cl)CC>>CCOCC1=C(CC)[NH2+]1.[Cl-]  69.8 ± 0.7
O=C1OCN=C1Cl>>C=[O+]C(=O)C#N.[Cl-]  102.6 ± 2.1
C=CN(C)C.CCCCl>>C=C[N+](=C)C.CCC.[Cl-]  69.3 ± 0.6
COC([O-])(F)CCCl>>COCCC(=O)F.[Cl-]  26.7 ± 0.6
CCl.OO>>C.O=[OH+].[Cl-]  85.5 ± 2.0